Addition: 15 computed examples (gas phase, electronic energies; relative to separate molecules; closed-shell steps only)

(reaction energy, barrier; kcal/mol)
- CNC/C=C/Cl.NC1C=C(Cl)C1 → CNC[C@H](CCl)[C@]1(Cl)C=C(N)C1: -32.1 ± 0.8, 38.4 ± 0.8
- CN/N=C\C#N.C[SiH2]C(F)Cl → CNN(C=C=N)[Si@H](C)[C@H](F)Cl: -4.5 ± 0.8, 75.2 ± 2.2
- C/C(O)=C(/C)Cl.C=C(C=O)N=N → C/C(Cl)=C(/C)OCC(C=O)N=N: -10.3 ± 0.8, 40.9 ± 0.8
- O=C1CP(O)C1.O=NC(=O)N1NO1 → O=NC(O)(OC1=CP(O)C1)N1NO1: -7.4 ± 2.2, 30.5 ± 2.2
- OCCCCF.O[C]C1=C(O)C1 → OC1=C(C(O)OCCCCF)C1: -56.5 ± 0.8, 8.3 ± 0.8
- ClC1CC=CC1.FC1(F)OC1S → FC1(F)O[C@H]1S[C@H]1CC[C@H](Cl)C1: -23.0 ± 0.8, 41.0 ± 0.8
- C/C(F)=C(/O)P.C/C=C1/NO1 → C[C@H]([C@@H]1NO1)[C@](C)(F)C(=O)P: -41.6 ± 0.8, 39.0 ± 0.8
- C=CCCF.CP1CC=CC1 → CP1CCC(/C=C\CCF)C1: -22.0 ± 0.8, 58.9 ± 2.1
- BN(CC)NC.CC(=N)CC#N → CCN(B/N=C/CC(C)=N)NC: -23.7 ± 0.8, 35.8 ± 0.9
- C=CC1CC1=N.S=C=C1NC1S → C[C@H](S[C@@H]1NC1=C=S)[C@H]1CC1=N: -25.9 ± 0.8, 36.2 ± 0.8
- C#CNCCl.C/C=N/N=C/C → C=CN(/N=C/C)C(=C)NCCl: -32.3 ± 0.8, 36.9 ± 0.8
- C=CCC(C)F.Cc1[pH]ncc1Cl → C=C1PN=C[C@]1(Cl)[C@H](C)C[C@H](C)F: -14.5 ± 0.9, 41.7 ± 0.9
- BC(=C)C(C)C.COC(P)=S → BC(CPC(=S)OC)C(C)C: -20.8 ± 0.8, 50.7 ± 0.8
- C#CNC(=N)Cl.OC1(F)NS1 → C=C(NC(=N)Cl)OC1(F)NS1: -36.0 ± 0.8, 30.9 ± 0.8
- CC1(S)C=CN1.O=C(F)C1CN1 → C[C@]1(S)N=C[C@H]1O[C@@H](F)[C@@H]1CN1: -1.5 ± 0.8, 63.3 ± 0.8